Addition, calculated (gas phase, electronic energies; relative to separate molecules; closed-shell steps only; machine-learned potential)

(barrier, reaction energy; eV)
- BO.N#CCC#N → N#CC[C]NBO: 1.64 ± 0.02, -0.25 ± 0.02
- Cl.N#Cc1cccs1 → N#C[C@@H]1SC=C[C@H]1Cl: 1.94 ± 0.03, 0.30 ± 0.02
- N#Cc1cccs1.O=CO → N#CC1=CC(OC=O)CS1: 1.98 ± 0.03, 0.30 ± 0.03
- C=CC(=C)OC.N#CCCl → C=C(CCN=C=CCl)OC: 2.00 ± 0.03, 0.33 ± 0.03
- CC(=O)O.N#CC1CCC1 → CC(=O)OC(=N)C1CCC1: 2.06 ± 0.03, -0.03 ± 0.03
- C#CC#N.c1cc[nH]c1 → C#CC(=N)C1C=CN=C1: 2.14 ± 0.03, 0.37 ± 0.03
- CC#CC#N.NO → C/C=C(\C#N)ON: 2.25 ± 0.02, -1.17 ± 0.02
- C=CC=C.N#CB(O)O → C=C=CC/N=C/B(O)O: 2.52 ± 0.03, 0.78 ± 0.03
- N#CC1CC1.c1ccoc1 → C(=NC1CC=CO1)=C1CC1: 2.63 ± 0.03, 1.36 ± 0.03
- C#N.N#Cc1ccc(C(F)(F)F)cc1 → N#CN=C=C1C=CC(C(F)(F)F)=CC1: 3.87 ± 0.04, 1.77 ± 0.04